Loss of ammonia, calculated (gas phase, electronic energies; closed-shell steps only; ±0.6 kcal/mol)

(barrier; kcal/mol)
CNN(C)C(C)(N)F>>C=C(F)N(C)NC.N  79.5
NCCCCCNS>>C=CCCCNS.N  73.2
CC(N)(N)OC([SiH3])C(N)=S>>CC(=N)OC([SiH3])C(N)=S.N  56.8
C[C@@H](N)CO[C@@H](C)N>>C=CCOC(C)N.N  76.9
C=C(O)C(C)(N)NS>>C=C(O)/C(C)=N/S.N  45.5
NC1CCC=NC1(F)F>>FC1(F)C=CCC=N1.N  73.3
C[C@@H]1NOCC[C@H]1N>>CC1C=CCON1.N  70.6
C=C(C)CCC(N)O>>C=C(C)CCC=O.N  41.6
C[C@@H]1C=C[C@@H](CN)CO1>>C=C1C=CC(C)OC1.N  67.4
C=CC(C)(N)C#CO>>C=CC(C)=C=C=O.N  36.8
C=C1O[C@@H](CN)N[C@H]1CC>>C=C1OC(C)=NC1CC.N  84.3
C/N=C/C(C)(N)/N=C(\C)OC>>C=C(/C=N/C)/N=C(\C)OC.N  66.7